Lowest calculated barriers found (gas phase, no zero-point energy; relative to separate molecules; products apart, ions in contact; closed-shell steps only; from a machine-learned potential)

reaction, barrier, reaction energy (kcal/mol)
NN[C@H](O)[C@H](Br)[C@H](O)F>>NN.O=C[C@H](Br)[C@H](O)F  43.6 ± 0.6  22.1 ± 0.6
NN[C@H](O)[C@H](Br)[C@H](O)F>>F.NN[C@H](O)[C@H](Br)C=O  58.4 ± 0.6  14.6 ± 0.6
NN[C@H](O)[C@H](Br)[C@H](O)F>>N/N=C/[C@H](Br)[C@H](O)F.O  60.5 ± 0.6  8.4 ± 0.6
CC(F)C=C=N.CC1=C(N2NO2)N1>>CC1=N[C@]1(N/C=C/[C@@H](C)F)N1NO1  20.3 ± 0.9  -68.6 ± 0.9
CCO/C=C/S.N/C=C(\F)PF>>CCO[C@H](C=S)[C@@H](N)[C@H](F)PF  22.5 ± 0.8  -11.4 ± 0.8
CCO/C=C/S.N/C=C(\F)PF>>CCO[C@H](C=S)[C@](F)(CN)PF  34.5 ± 0.8  -15.2 ± 0.8
CCO/C=C/S.N/C=C(\F)PF>>CCOC(CS)N/C=C(\F)PF  51.9 ± 0.8  -20.9 ± 0.8
C/C(N)=C/OP.C/C=N\P(C)Br>>CCN(PO/C=C(/C)N)P(C)Br  27.9 ± 0.8  -39.0 ± 0.8
C/C(N)=C/OP.C/C=N\P(C)Br>>C/C(N)=C/O[PH-].C/C=[NH+]\P(C)Br  48.9 ± 2.2  33.8 ± 2.2
CC/C(=C\N)C(C)C>>C.C=C(C=N)C(C)C  69.9 ± 0.6  14.6 ± 0.6
CC/C(=C\N)C(C)C>>CCC(C=N)C(C)C  70.5 ± 0.6  -0.7 ± 0.6
C/C=C(\C)C(C)(NC)OC[SiH3]>>C/C=C(C)/C(C)=N/C.OC[SiH3]  47.8 ± 0.8  12.4 ± 0.8
C/C=C(\C)C(C)(NC)OC[SiH3]>>CC[C@]1(C)[SiH2]CO[C@]1(C)NC  66.4 ± 0.8  -15.2 ± 0.8
C/C=C(\C)C(C)(NC)OC[SiH3]>>C/C=C(\C)C(C)(NC)O[SiH2]C  70.2 ± 0.8  -46.9 ± 0.8
C/C=C(\C)C(C)(NC)OC[SiH3]>>C.C/C=C(C)/C(=N\C)OC[SiH3]  88.6 ± 0.8  6.3 ± 0.8
C[C@]1(Cl)C[C@]1(C)C=O>>C/C(C=O)=C(/C)CCl  52.3 ± 2.1  -6.7 ± 0.6
C[C@]1(Cl)C[C@]1(C)C=O>>CC(=C/O)/C=C(\C)Cl  59.8 ± 0.6  -1.7 ± 0.6
C[C@]1(Cl)C[C@]1(C)C=O>>C=C(Cl)C/C(C)=C/O  63.1 ± 0.6  3.2 ± 0.6
C[C@]1(Cl)C[C@]1(C)C=O>>C=C1CC1(C)C=O.Cl  67.1 ± 0.6  27.6 ± 0.6
CC(C)CCC(C)C=O>>C/C(=C/O)CCC(C)C  73.7 ± 0.4  6.7 ± 0.4
CC(C)CCC(C)C=O>>C/C=C/CC(C)C.C=O  75.2 ± 0.4  29.5 ± 0.4
CC(C)CCC(C)C=O>>C=CCCC(C)C.C=O  81.5 ± 0.4  32.1 ± 0.4
CC(C)CCC(C)C=O>>C=CC=O.CCC(C)C  83.6 ± 2.0  22.4 ± 0.4
CC(C)CCC(C)C=O>>CC=C=O.CCC(C)C  83.7 ± 0.4  23.0 ± 0.4
CCC1(N=O)NCO1>>C=N.CCC(=O)N=O  37.9 ± 0.6  5.6 ± 2.1
CCC1(N=O)NCO1>>C=O.CCC(=N)N=O  53.1 ± 0.6  7.7 ± 0.6
C1CC[SiH2]C1.NBSC#CBr>>NBS[C]C(Br)[SiH]1CCCC1  35.6 ± 0.8  -8.2 ± 0.8
C1CC[SiH2]C1.NBSC#CBr>>NBS/C=C(\Br)[SiH]1CCCC1  40.2 ± 0.8  -55.9 ± 0.8
C1CC[SiH2]C1.NBSC#CBr>>NB(SC#CBr)[SiH]1CCCC1.[H][H]  46.1 ± 0.8  8.9 ± 0.8
PC1(S)CCCC1>>P=C1CCCC1.S  56.1 ± 0.5  17.2 ± 0.5
PC1(S)CCCC1>>PC1=CCCC1.S  59.3 ± 0.6  16.9 ± 0.5
PC1(S)CCCC1>>CCCCC(P)=S  71.8 ± 0.5  10.3 ± 0.5
CNNC(C#CCl)OC=S>>CNNC=C=C(Cl)SC=O  23.5 ± 0.7  -16.2 ± 0.7
CNNC(C#CCl)OC=S>>CNNC=C=CCl.O=C=S  31.9 ± 0.7  -28.3 ± 0.7